Ring closure (ring of 4), calculated (gas phase, electronic energies; closed-shell steps only; machine-learned potential, ±0.6 kcal/mol)

(reaction energy, barrier; kcal/mol)
CC(C)=C(N)/C(N)=C/Br>>CC1(C)C(N)=C(N)C1Br  +3  35
CN1[C@@]2(C)O[C@@]12C(=S)N=C=S>>CN1[C@@]2(C)O[C@@]12C1=NC(=S)S1  +16  20
CC(C)=C=C/C=C/N>>CC(C)=C1C=CC1N  +1  31
CCC(=S)C(N)=C=O>>CCC1=C(N)C(=O)S1  -6  3
C=C(C)CC(O)=[OH+]>>C[C+]1CC(O)(O)C1  +40  45
C#CC(=S)N=C>>C=[N+]1C=C=C1[S-]  +46  56
C=C1CC=C(C)N=N1>>CC1=NN=C2CC1C2  +52  59
CP1CCC=CC1=O>>CP1CCC2C=C1O2  +60  81
N#CC#CC(N)Cl>>N#CC1=[C-]C(Cl)[NH2+]1  +56  62
NCC#C/C(F)=N/N=S>>NCC#CC1(F)N=NS1  -1  24
CCC(=C\Cl)/N=C/N>>CCC1=N[C@@H](N)[C@@H]1Cl  +10  32
C=C1CC=C(C)N=N1>>CC1=CCC2=NN1C2  +62  78